Calculated relative energies of isomers, kJ/mol (gas phase, no zero-point energy; best shapes found; ±3 kJ/mol)

| isomer | energy |
|---|---|
| O=C1CC[C@@H]2C[C@H]1N=N2 | 0 |
| C=CCC1NN=CC1=O | 56 |
| C=CCCC(=O)C=[N+]=[N-] | 89 |
| CC1CC=C(C=[N+]=[N-])O1 | 100 |
| C=CCCc1cnno1 | 111 |
| C=CCC/N=N\C=C=O | 202 |

| isomer | energy |
|---|---|
| OCCCSP | 0 |
| POCCCS | 15 |
| OCCC(P)S | 44 |